Computed reactions, easiest found (gas phase, electronic energies; machine-learned potential)

**C=C(/C=C/CN)N(C)C**
- CN(C)C1=CC(CN)C1: Ea = 42 ± 1 kcal/mol, ΔE = 5 ± 1 kcal/mol  (ring closure (ring of 4))
- [CH-]=C(/C=C/CN)[NH+](C)C: Ea = 66 ± 1 kcal/mol, ΔE = 61 ± 1 kcal/mol  ([1,3] hydrogen shift)
- C=C(/C=[C-]/C[NH3+])N(C)C: Ea = 71 ± 1 kcal/mol, ΔE = 69 ± 1 kcal/mol  ([1,3] hydrogen shift)
- C=[N+](C)[C-](C)/C=C/CN: Ea = 75 ± 2 kcal/mol, ΔE = 24 ± 1 kcal/mol  ([1,4] hydrogen shift)
- C/C(=C/C1CN1)N(C)C: Ea = 79 ± 1 kcal/mol, ΔE = 14 ± 1 kcal/mol